Isomers, calculated energies in kcal/mol (gas phase, no zero-point energy; best shapes found; ±0.6 kcal/mol)

C=CC1(N)CC(=C)S1 < C=C=C(N)CC(C)=S < C=C=C(N)CC(=C)S < C=C1C[C@@]2(S)C[C@@]12N
0.0, 11.4, 14.5, 15.2

---

C/C=C\C(=C/N)CC < CC/C=C\CCC=N < CC/C=C1\CCC1N
0.0, 3.4, 9.4

---

C[C@@H]1[Si@H](F)SCCP1C < CP1CCS[SiH2]C1(C)F < CCP(C)C(C)(F)[SiH]=S < C=CP(C)C(C)(F)[SiH2]S
0.0, 57.4, 68.5, 75.9

---

C[C@H]1O[C@@H](S)[C@@H](C(C)(C)C)O1 < C[C@@H](O)O[C@@H](C=S)C(C)(C)C < CC(O)O/C(=C/S)C(C)(C)C
0.0, 7.1, 9.2